Isomers, calculated energies in kcal/mol (gas phase, electronic energies; best shapes found; machine-learned potential)

| isomer | energy |
|---|---|
| CC1(C)C=CC(=O)CN1 | 0 |
| C=NC(C)(C)CC=C=O | 24 ± 1 |
| CC1(C)C=CC2(O)CN12 | 25 ± 1 |
| C=NC(C)(C)/C=C\C=O | 27 ± 1 |
| CC1(C)C=C=C(O)CN1 | 48 ± 1 |
| CC1(C)NCC2=CC1O2 | 74 ± 1 |

---

| isomer | energy |
|---|---|
| CCC1(C)NCCO1 | 0 |
| C=CNC(C)(O)CC | 5 ± 1 |
| CC/C(C)=N/CCO | 6 ± 1 |
| CC/C(C)=N\CCO | 6 ± 1 |
| C/C=C(\C)NCCO | 11 ± 1 |
| C=C(CC)OCCN | 14 ± 1 |

---

| isomer | energy |
|---|---|
| C/C=C/C(N)=C/NCCl | 0 |
| C/C=C\C(=N)C(Cl)NC | 7 ± 1 |
| CC=C=C(N)C(Cl)NC | 18 ± 1 |

---

| isomer | energy |
|---|---|
| C/N=C(/C)CSC(C)=O | 0 |
| C=C1OC(C)(NC)CS1 | 8 ± 1 |
| C=C(CSC(=C)O)NC | 20 ± 1 |
| C=C(O)SC/C(C)=N\C | 21 ± 1 |

---

| isomer | energy |
|---|---|
| CB1OCC1(C)C | 0 |
| CC1OBC1(C)C | 9 ± 1 |
| CBC(C)(C)C=O | 30 ± 1 |
| CBCC(C)C=O | 30 ± 1 |
| C[BH2-]C(C)(C)C#[O+] | 51 ± 1 |

---

| isomer | energy |
|---|---|
| BPC1(C)NCOC1=O | 0 |
| BPC(C)(N=C)C(=O)O | 7 ± 1 |
| [BH2-]=PC1(C)[NH2+]COC1=O | 19 ± 1 |
| [BH2-]=PC1(C)NCOC1=[OH+] | 32 ± 1 |
| [BH2-]=PC(C)(C#[O+])NCO | 49 ± 1 |

---

| isomer | energy |
|---|---|
| CC1C=NN/C(=N/S)S1 | 0 |
| CC1=CN2NC(NS2)S1 | 15 ± 2 |
| C[C@H]1C=NN[C@H](N=S)S1 | 29 ± 2 |
| C[C@H]1C=[N+]=N[C@H](N[S-])S1 | 45 ± 2 |
| C[C@H]1C=N[N-][C@H](N=[SH+])S1 | 61 ± 2 |

---

| isomer | energy |
|---|---|
| CCC(C=O)N=C=O | 0 |
| O=C=NC1(CO)CC1 | 18 ± 1 |
| OC1=NC2(CC2)CO1 | 19 ± 1 |
| C=C/C(CO)=N\C=O | 24 ± 1 |
| C=C(CO)COC#N | 39 ± 1 |

---

| isomer | energy |
|---|---|
| O=CNCCNC=S | 0 |
| NCCN(C=O)C=S | 7 ± 1 |
| OC1NCCN1C=S | 8 ± 1 |
| O=CN1CCNSC1 | 15 ± 1 |

---

| isomer | energy |
|---|---|
| S=CC#CC1CO1 | 0 |
| S=CC=C=C1CO1 | 6 ± 1 |
| SC=C=C=C1CO1 | 16 ± 1 |
| C=C([O-])C#CC=[SH+] | 19 ± 2 |
| C1=C(/C=C2/CO2)S1 | 20 ± 1 |